Ring opening: 14 computed examples (gas phase, no zero-point energy)

barrier, reaction energy in kcal/mol
- C[Si]1(O)CC1=S → C=C([S-])[Si](C)=[OH+]: 7.0 ± 0.4, 1.7 ± 0.4
- CC1=C[C@@H]2C(=O)[C@]12C → CC1=C(C)C(=O)C=C1: 7.7 ± 2.0, -52.1 ± 0.3
- OCC12CC=C(N1)SS2 → OCC1=[NH+]C(S[S-])=CC1: 12.2 ± 0.6, -20.0 ± 0.6
- BC1=C(C)OC(C)(O)N1 → BC(/[NH+]=C(/C)O)=C(\C)[O-]: 12.8 ± 0.6, -2.0 ± 0.6
- CO[C]C1=N[C@@]12C(=S)[C@H]2C → COC#C/N=C1\C(=S)C1C: 15.6 ± 0.8, -29.1 ± 0.8
- C=NC1=NC(C)=C=C1 → C#C[C-](C)[N+]#CN=C: 19.2 ± 2.1, -1.6 ± 2.1
- CN(O)C1=C(Cl)OCC=C1 → C=C/C=C(\C(=O)Cl)N(C)O: 23.4 ± 0.7, -9.1 ± 0.7
- O=NCC1=C(S)SN1 → N=C(CN=O)C(=S)S: 24.0 ± 2.1, -20.5 ± 0.6
- C/C(F)=C1/NC1N → C/C(F)=C(/[NH-])C=[NH2+]: 24.5 ± 2.1, 1.2 ± 0.5
- CN(C)CC1=N[C@@H]2C[C@H]12 → CN(C)CC1=CCC=N1: 29.6 ± 2.2, -43.6 ± 0.6
- C=C(O)C1C=C(SS)C1 → C=C(O)/C=C/C(=C)SS: 29.8 ± 0.6, -10.8 ± 0.6
- F[C@@](Cl)(Br)[C@H]1C=NC1 → C=N/C=C/C(F)(Cl)Br: 35.4 ± 0.6, -4.1 ± 0.6
- C=C1SC(C)S1 → C=C([S-])/[S+]=C/C: 41.5 ± 2.0, 29.8 ± 0.4
- NCC1=C(CO)CC1O → C=C(CO)/C(=C\O)CN: 47.6 ± 0.6, -5.7 ± 0.6